Loss of ethylene: 6 computed examples (electronic energies, gas phase; products apart; closed-shell steps only; machine-learned potential, ±2 kJ/mol)

reaction energy in kJ/mol
CCOC(CC)=C1CC1>>C=C.CCC(=O)C1CC1  -25
CCOCOC(N)(F)CN>>C=C.NCC(N)(F)OCO  71
CCCC#CC(=O)Cl>>C=C.C=C=CC(=O)Cl  96
C=C(C)C(C)(CC)C(C)C>>C=C.CC(C)=C(C)C(C)C  96
CCS/C(N)=C(/C)Br>>C/C(Br)=C(\N)S.C=C  109
CCO[C@H](C)[C@@](C)(Cl)NC>>C=C.CN[C@](C)(Cl)[C@@H](C)O  83